Computed activation energies (electronic energies, gas phase)

reaction, barrier (kJ/mol)
O=C1SCC1=S >> O=C=C1CSS1  193 ± 9
O=C1SCC1=S >> C=C=S.O=C=S  260 ± 2
O=C1SCC1=S >> O=C1SC=C1S  305 ± 2
O=C1SCC1=S >> O=C=C(S)C=S  312 ± 9
O=C1SCC1=S >> O=CC(=S)C=S  324 ± 2